Computed reactions, easiest found (gas phase, no zero-point energy; reactants and products apart; closed-shell steps only; from a machine-learned potential)

C#CC(C)C.CN
- C=C(NC)C(C)C: barrier 286 ± 2 kJ/mol   ΔE = -155 ± 2 kJ/mol  (addition)

NCOC1(O)CCC1
- NCO.O=C1CCC1: barrier 192 ± 2 kJ/mol   ΔE = 44 ± 2 kJ/mol
- C=N.O.O=C1CCC1: barrier 206 ± 2 kJ/mol   ΔE = 106 ± 2 kJ/mol
- C=N.OC1(O)CCC1: barrier 232 ± 2 kJ/mol   ΔE = 74 ± 2 kJ/mol
- CCCC(=O)OCN: barrier 272 ± 2 kJ/mol   ΔE = -130 ± 2 kJ/mol
- NCO.OC1=CCC1: barrier 312 ± 2 kJ/mol   ΔE = 104 ± 2 kJ/mol
- C=C.C=C(O)OCN: barrier 324 ± 9 kJ/mol   ΔE = 89 ± 2 kJ/mol  (retro-[2+2] cycloaddition)